Lowest calculated barriers found (gas phase, no zero-point energy; relative to separate molecules; products apart, ions in contact)

Start: CC1=CCC1(C)CCl
  C=C/C(C)=C(/C)CCl   barrier 36.5 ± 0.6 kcal/mol; reaction energy -5.1 ± 0.6 kcal/mol  (ring opening)
  C=C/C(C)=C(\C)CCl   barrier 40.4 ± 0.6 kcal/mol; reaction energy -5.2 ± 0.6 kcal/mol  (ring opening)
  CC1=CCCC1(C)Cl   barrier 52.5 ± 0.6 kcal/mol; reaction energy -26.2 ± 0.6 kcal/mol
  CCC1(Cl)CC=C1C   barrier 69.2 ± 0.6 kcal/mol; reaction energy -1.6 ± 0.6 kcal/mol
  C#CC.C=C(C)CCl   barrier 85.5 ± 2.1 kcal/mol; reaction energy 32.1 ± 0.6 kcal/mol  (retro-[2+2] cycloaddition)

Start: CNSC(C)O.O=N/C=C\F
  C[C@H](O)SN(C)[C@@H](F)/C=N/O   barrier 36.7 ± 0.8 kcal/mol; reaction energy -39.4 ± 0.8 kcal/mol  (addition)
  C/N=[S+]/C(C)O.[O-]/N=C/CF   barrier 43.5 ± 2.1 kcal/mol; reaction energy 19.8 ± 2.1 kcal/mol  (hydrogen transfer between molecules)
  CNS[C@](C)(O)[C@H](F)CN=O   barrier 72.6 ± 0.8 kcal/mol; reaction energy -28.3 ± 0.8 kcal/mol  (addition)

Start: OOC1C[C-]1OC(F)(F)F
  C=C(OC(F)(F)F)C([O-])O   barrier 10.0 ± 2.1 kcal/mol; reaction energy -89.2 ± 0.7 kcal/mol
  C=C=COO.[O-]C(F)(F)F   barrier 25.9 ± 0.7 kcal/mol; reaction energy -30.5 ± 0.7 kcal/mol
  O[C-](OC(F)(F)F)C1CO1   barrier 42.9 ± 0.7 kcal/mol; reaction energy -50.0 ± 0.7 kcal/mol

Start: C=CC(C)(OC)C1=C(C)C1=S
  C/C=C(/C)C1=C(C)C1=S.C=O   barrier 40.8 ± 0.8 kcal/mol; reaction energy 2.3 ± 0.8 kcal/mol  (loss of formaldehyde)
  CO[C@]1(C)[C@H]2CSC3=C(C)[C@@]321   barrier 42.1 ± 0.8 kcal/mol; reaction energy 31.3 ± 0.8 kcal/mol
  C=C1C(=S)[C@]12[C@H](C)[C@@]2(C)OC   barrier 45.8 ± 0.8 kcal/mol; reaction energy 21.3 ± 0.8 kcal/mol
  C=C/C(C)=C1/C(=S)C1C.C=O   barrier 54.2 ± 0.8 kcal/mol; reaction energy 14.1 ± 0.8 kcal/mol  (loss of formaldehyde)
  C=CC(C)(OC)C1=C(S)C1=C   barrier 56.5 ± 0.8 kcal/mol; reaction energy 20.1 ± 0.8 kcal/mol  ([1,5] hydrogen shift)
  CO[C@]1(C)C2=C3SC[C@@H]1[C@]32C   barrier 64.7 ± 0.8 kcal/mol; reaction energy 41.6 ± 0.8 kcal/mol
  C=CSC1=C(C)C/1=C(/C)OC   barrier 72.2 ± 0.8 kcal/mol; reaction energy 20.5 ± 0.8 kcal/mol  ([1,5] shift of a group)
  CO[C@]1(C)C2=C3S[C@H]1C[C@@]32C   barrier 76.4 ± 0.9 kcal/mol; reaction energy 28.7 ± 0.8 kcal/mol

Start: C=NC(=C)NC(C)O
  C=NC(C)=N.CC=O   barrier 33.1 ± 0.6 kcal/mol; reaction energy 8.9 ± 0.6 kcal/mol  (loss of acetaldehyde)
  C=CO.C=NC(C)=N   barrier 56.5 ± 0.6 kcal/mol; reaction energy 18.2 ± 0.6 kcal/mol
  C=C1NCOC(C)N1   barrier 60.1 ± 0.6 kcal/mol; reaction energy -6.0 ± 0.6 kcal/mol
  C=NC(=C)/N=C\C.O   barrier 61.0 ± 0.6 kcal/mol; reaction energy 16.2 ± 0.6 kcal/mol  (loss of water)

Start: FC1=C(Cl)NC1
  C=C(F)C(=N)Cl   barrier 29.5 ± 0.4 kcal/mol; reaction energy -26.1 ± 0.4 kcal/mol  (ring opening)
  FC1[CH-][NH+]=C1Cl   barrier 60.8 ± 0.4 kcal/mol; reaction energy 31.0 ± 0.4 kcal/mol  ([1,2] hydrogen shift)
  F[C@]12CN1[C@H]2Cl   barrier 75.7 ± 0.4 kcal/mol; reaction energy 10.9 ± 0.4 kcal/mol
  FC1=C(Cl)N=C1.[H][H]   barrier 84.4 ± 0.4 kcal/mol; reaction energy 62.1 ± 0.4 kcal/mol  (loss of hydrogen)